Addition, calculated barrier (gas phase, no zero-point energy; relative to separate molecules; closed-shell steps only; ±0.04 eV)

barrier in eV
C/C(S)=C(/N)Cl.C=C(S)C1=NC1=O>>C=C(S)[C@@H]1C(=O)N1[C@@](N)(Cl)C(C)=S  0.67
CC1=C(O)C1O.CCC(=N)S>>CCC(=S)N[C@@]1(O)[C@H](C)[C@@H]1O  0.83
CC1=CCC1C.FSC1=C(Br)C1>>C=C1[C@@H](C)C[C@@H]1[C@@]1(Br)C[C@@H]1SF  0.84
C#CCCN=C.C=C(S)/C=C/C>>C=NCCC(=C)CC(=S)/C=C/C  1.00
COC(C)C=O.NCC(=O)CF>>CO[C@@H](C)[C@H](O)O/C(=C\N)CF  1.55
CS/C=C/C=O.CS[C@@H]1C[C@H]1N>>CSC[C@@H](C=O)N[C@@H]1C[C@H]1SC  3.77